Calculated relative energies of isomers, kcal/mol (electronic energies, gas phase; best shapes found; from a machine-learned potential, ±0.5 kcal/mol)

CC(C)[C@@](C)(S)[C@@H](C)N  0.0
C[C@@H](N)C(C)(C)[C@H](C)S  1.6
CC(N)C(C)(C)CCS  1.8

---

BN(C)C1=CC1=O  0.0
B/C=C(/[O-])C#[N+]C  22.0
B=C/C(C=O)=N/C  27.1
BC1C(=O)/C1=N\C  39.2

---

O=CCCCl  0.0
O/C=C/CCl  7.8
C=CC(O)Cl  8.8
OC/C=C/Cl  12.9

---

CC(O)C(=O)CF  0.0
C[C@H](O)[C@@H](F)C=O  4.0
C/C(O)=C(\F)CO  10.5
C[C@H](O)[C@@]1(F)CO1  16.7
C[C@@H]1[OH+]C[C@]1([O-])F  65.4